Isomers, calculated energies in kcal/mol (electronic energies, gas phase; best shapes found; ±0.6 kcal/mol)

| isomer | energy |
|---|---|
| BC1COC(C)(C)C1 | 0.0 |
| B/C=C/C(C)(C)OC | 15.1 |
| COC(C)(C)C1BC1 | 27.9 |
| C=C[BH2-][O+](C)C(=C)C | 28.2 |

| isomer | energy |
|---|---|
| NC(O)c1ccsc1 | 0.0 |
| C#C[C@H](C=S)[C@H](N)O | 51.7 |
| NC(O)C1=C=CSC1 | 66.9 |

| isomer | energy |
|---|---|
| C/C(N)=C(/F)C=O | 0.0 |
| CC(=[NH2+])/C([O-])=C/F | 23.2 |
| CC(=[NH2+])/C([O-])=C\F | 24.7 |
| C/C(N)=C1\OC1F | 34.9 |

| isomer | energy |
|---|---|
| CSC(NCO)C(C)(C)O | 0.0 |
| COC(C)(C)C(S)NCO | 10.1 |
| COC(C)(C)C([S-])[NH2+]CO | 20.2 |

| isomer | energy |
|---|---|
| NN(CO)C/N=C/O | 0.0 |
| NC(C=O)N(N)CO | 0.5 |
| NN(CO)[C@H]1N[C@H]1O | 16.9 |

| isomer | energy |
|---|---|
| C#C/C=C/C(=O)NCC | 0.0 |
| C=C1C=C1C(=O)NCC | 24.5 |
| C=C1C=C1/C(O)=N\CC | 37.0 |
| C#CC=C=C(O)NCC | 42.5 |
| CCNC#CC=C=CO | 48.1 |
| C#CC=C=C([O-])[NH2+]CC | 62.3 |